Computed reactions, easiest found (electronic energies, gas phase; reactants and products apart; closed-shell steps only; from a machine-learned potential)

C1=CN(c2ccccc2)C=CN1
- C1=CC[C@]2(C=C1)[C@@H]1C=NC=CN12: activation energy 64 ± 1 kcal/mol, reaction energy 38 ± 1 kcal/mol
- C1=NCC=[N+](c2ccccc2)[CH-]1: activation energy 75 ± 2 kcal/mol, reaction energy 14 ± 1 kcal/mol
- C#C.N=C/C=N/c1ccccc1: activation energy 79 ± 1 kcal/mol, reaction energy 44 ± 1 kcal/mol


C=C(/C=N/CC)OCO
- C=O.CC/N=C/C(C)=O: activation energy 34 ± 1 kcal/mol, reaction energy 4 ± 1 kcal/mol
- C=C(O)/C=N/CC.C=O: activation energy 51 ± 1 kcal/mol, reaction energy 10 ± 1 kcal/mol
- CCN1C=C(OCO)C1: activation energy 55 ± 1 kcal/mol, reaction energy 23 ± 1 kcal/mol
- C/C=N/C=C(\C)OCO: activation energy 74 ± 1 kcal/mol, reaction energy -4 ± 1 kcal/mol


C[C@H]1[C@@H](OO)C1(C)C
- C=C(C)C(C)C=O.O: activation energy 21 ± 2 kcal/mol, reaction energy -62 ± 1 kcal/mol


O=C1C=NO1
- O=C=CN=O: activation energy 18 ± 1 kcal/mol, reaction energy 11 ± 1 kcal/mol
- C#N.O=C=O: activation energy 22 ± 1 kcal/mol, reaction energy -70 ± 1 kcal/mol


BrCC1C=N1.C=c1osc(=S)c1=C
- C=C1OSC2=C1C[C@H]1[C@H](CBr)N1S2: activation energy 11 ± 1 kcal/mol, reaction energy -37 ± 1 kcal/mol
- C=C1OS[C@H](S[C@H]2N=C2CBr)C1=C: activation energy 24 ± 1 kcal/mol, reaction energy -11 ± 1 kcal/mol
- C=C1OSC(S)=C1CC1(CBr)C=N1: activation energy 34 ± 1 kcal/mol, reaction energy -22 ± 1 kcal/mol
- C=C1OSC(=S)C1(C)N1C=C1CBr: activation energy 35 ± 1 kcal/mol, reaction energy 10 ± 1 kcal/mol


CC(C)=C(O)C(C)(C)O
- C=C(C)C(O)=C(C)C.O: activation energy 60 ± 1 kcal/mol, reaction energy 14 ± 1 kcal/mol
- C.CC(=O)C(O)=C(C)C: activation energy 83 ± 1 kcal/mol, reaction energy 2 ± 1 kcal/mol


C=C1NC1CO.O=C=C1C2=CC12
- O=C1C[C@]2(N[C@H]2CO)[C@H]2C3=C1[C@H]32: activation energy 14 ± 1 kcal/mol, reaction energy -36 ± 1 kcal/mol


CCN1C(F)NOP1CN
- CCN1C=NOP1CN.F: activation energy 29 ± 1 kcal/mol, reaction energy 0 ± 1 kcal/mol
- CCN(/P=C/N)C(F)NO: activation energy 65 ± 1 kcal/mol, reaction energy 26 ± 1 kcal/mol
- CCNC(F)NO/P=C\N: activation energy 66 ± 1 kcal/mol, reaction energy 19 ± 1 kcal/mol
- CC[NH+]1C(F)[N-]OP1CN: activation energy 70 ± 1 kcal/mol, reaction energy 40 ± 1 kcal/mol
- C=C.NCP1NC(F)NO1: activation energy 81 ± 1 kcal/mol, reaction energy 20 ± 1 kcal/mol


CN1OOO[SiH2]C1O
- CN1OO[Si@H](O)[C@H]1O: activation energy 25 ± 2 kcal/mol, reaction energy -91 ± 1 kcal/mol
- CNOOO[SiH2]C=O: activation energy 46 ± 1 kcal/mol, reaction energy 15 ± 1 kcal/mol


C=C(C)C(=C=O)CS[SiH2]N
- C=C(C)C1CS[SiH2]NC1=O: activation energy 51 ± 1 kcal/mol, reaction energy -26 ± 1 kcal/mol
- CC1=C(C=O)CS[SiH](N)C1: activation energy 51 ± 1 kcal/mol, reaction energy -31 ± 1 kcal/mol
- C[C@]12C[C@@]1(CS[SiH2]N)C2=O: activation energy 72 ± 1 kcal/mol, reaction energy 22 ± 1 kcal/mol
- C=C(C)C1(C=O)CS[SiH2]N1: activation energy 77 ± 2 kcal/mol, reaction energy -5 ± 1 kcal/mol
- CC1=C(C=O)CS[SiH2]NC1: activation energy 79 ± 1 kcal/mol, reaction energy -8 ± 1 kcal/mol
- C#CC.N[SiH2]SCC#CO: activation energy 88 ± 1 kcal/mol, reaction energy 72 ± 1 kcal/mol


C/C=C/[NH+]=C(/C)O
- CC/C=[NH+]\C(C)=O: activation energy 28 ± 1 kcal/mol, reaction energy 7 ± 1 kcal/mol
- C[C@H]1C=[NH+][C@@]1(C)O: activation energy 51 ± 1 kcal/mol, reaction energy 18 ± 1 kcal/mol
- C[C-]1[NH+]=CC(C)[OH+]1: activation energy 71 ± 1 kcal/mol, reaction energy 70 ± 1 kcal/mol
- C/C(O)=[NH+]/C1CC1: activation energy 75 ± 2 kcal/mol, reaction energy 7 ± 1 kcal/mol
- CC/C=N/C(C)=[OH+]: activation energy 75 ± 1 kcal/mol, reaction energy 11 ± 1 kcal/mol


CS[C@H](O)[C@H](C)C#CCS
- CC=C=CCS.CSC=O: activation energy 47 ± 1 kcal/mol, reaction energy 8 ± 1 kcal/mol
- CC(C#CCS)C=O.CS: activation energy 52 ± 1 kcal/mol, reaction energy 17 ± 1 kcal/mol
- CS[C@H](O)[C@H](C)/C=C1\CS1: activation energy 63 ± 1 kcal/mol, reaction energy -7 ± 1 kcal/mol
- CS/C=C(\C)C#CCS.O: activation energy 75 ± 1 kcal/mol, reaction energy 11 ± 1 kcal/mol
- CS[C@@H]1O/C(=C/CS)[C@H]1C: activation energy 79 ± 1 kcal/mol, reaction energy -7 ± 1 kcal/mol